Loss of water: 19 computed examples (gas phase, no zero-point energy; products apart; closed-shell steps only)

(barrier, reaction energy; kJ/mol)
CCC(O)(O)C(=O)C(=O)Br>>CCC(=O)C(=O)C(=O)Br.O  189 ± 3  +48 ± 3
C[C@@]1([SiH3])NCNC[C@@H]1O>>CC1([SiH3])C=CNCN1.O  329 ± 3  +34 ± 3
NOC(O)S>>NOC=S.O  158 ± 1  +25 ± 1
CCC[C@@](C)(O)C[C@H](C)O>>C=CCC(C)(O)CCC.O  313 ± 2  +70 ± 2
C=C(O)C(C=N)/C=C/OCO>>C=C=C(C=N)/C=C/OCO.O  316 ± 3  +109 ± 3
CNC(CO)CCN>>C=C(CCN)NC.O  321 ± 2  +14 ± 2
CCCC(O)(C=S)NSCC>>CC/C=C(/C=S)NSCC.O  336 ± 3  +39 ± 3
NCC#CC(O)PO>>NCC#C/C=P/O.O  247 ± 2  +18 ± 2
CNN1CCCC(C)(O)C1=O>>CNN1CCC=C(C)C1=O.O  322 ± 3  +53 ± 3
CC(=N)C(N)(O)CCON>>CC(=N)C(=N)CCON.O  244 ± 3  +68 ± 3
CC(O)OC1=CC1>>C=COC1=CC1.O  312 ± 1  +94 ± 1
C[C@@]1(O)CCO[C@@]1(C)P>>C=C1CCOC1(C)P.O  288 ± 3  +63 ± 3
CC(=N)CC(N)(O)SN>>CC(=N)CC(=N)SN.O  255 ± 3  +42 ± 3
C=C(CC)C(O)(S)CC>>C=C(CC)/C(S)=C\C.O  296 ± 3  +46 ± 3
C=CO[SiH2]OC(C)O>>C=CO[SiH2]OC=C.O  305 ± 2  +86 ± 2
C=NC(C)(C)C(O)CC>>C=NC(C)(C)/C=C/C.O  307 ± 3  +61 ± 3
C=C(F)CC(N)O>>C=C(F)CC=N.O  240 ± 2  +61 ± 2
N=C(O)C1=CCC1=O>>N#CC1=CCC1=O.O  288 ± 2  +53 ± 2
O[C@@H]1CC[SiH2][C@]1(O)Br>>O.OC1(Br)C=CC[SiH2]1  325 ± 2  +61 ± 2